[R]C1CC=CCC1: calculated barriers for 7 substituents R (electronic energies, gas phase; closed-shell steps only; lowest routes found)

R = trimethylsilyl: C[Si](C)(C)C1CC=CCC1 → C=C/C=C\C(C)[Si](C)(C)C

barrier, reaction energy (kcal/mol)
R = tert-butyl, 96 ± 2, +17 ± 1
R = trimethylsilyl, 97 ± 2, +16 ± 1
R = methyl, 98 ± 2, +18 ± 1
R = propargyl, 98 ± 2, +19 ± 1
R = acetoxy, 100 ± 2, +19 ± 1
R = fluoro, 102 ± 2, +19 ± 1
R = chloro, 103 ± 2, +19 ± 1